Computed barriers and reaction energies (gas phase, no zero-point energy; products apart; from a machine-learned potential, ±1.5 kJ/mol)

C(#[N:1])[C@:2]12CC[C@@:3]1([OH:4])C2>>C(=[NH:1])=[C:2]1CC[C:3](=[O:4])C1
broken C2–C3, O4–H5; formed N1–H5
barrier 116 kJ/mol, energy change -57 kJ/mol

N#C[C@:1]12CC[C@@:2]1([OH:3])C2>>N#C[CH:1]1CC[C:2](=[O:3])C1
broken C1–C2, O3–H4; formed C1–H4
barrier 265 kJ/mol, energy change -168 kJ/mol

N#C[C@]12CC[C@@:1]1([OH:2])[CH2:3]2>>N#CC1([CH3:3])CC[C:1]1=[O:2]
broken C1–C3, O2–H4; formed C3–H4
barrier 297 kJ/mol, energy change -87 kJ/mol

N#C[C@]12C[CH2:1][C@@:2]1([OH:3])C2>>N#CC1(C[CH3:1])C[C:2]1=[O:3]
broken C1–C2, O3–H4; formed C1–H4
barrier 353 kJ/mol, energy change 4 kJ/mol

CC[CH:2](/C=[CH:1]\C)[C:3](=O)[OH:4]>>CC/[CH:2]=C\[CH2:1]C.O=[C:3]=[O:4]
broken C2–C3, O4–H5; formed C1–H5
barrier 203 kJ/mol, energy change -16 kJ/mol

CCC(/[CH:2]=C\[CH3:1])[C:3](O)=[O:4]>>CC[C@H]1[C@@H:2](C=[CH2:1])[C:3]1(O)[OH:4]
broken C1–H5; formed C2–C3, O4–H5
barrier 238 kJ/mol, energy change 150 kJ/mol

C/C=C\[CH:1](C(O)=[O:4])[CH2:2][CH3:3]>>C/C=C\[CH:1]=C(O)[OH:4].[CH2:2]=[CH2:3]
broken C1–C2, C3–H5; formed O4–H5
barrier 271 kJ/mol, energy change 198 kJ/mol

CCC(C(=O)[OH:3])/[CH:2]=[CH:1]\C>>CC[C@@H]1C(=O)[O:3][C@@H:1](C)[CH2:2]1
broken O3–H4; formed C1–O3, C2–H4
barrier 302 kJ/mol, energy change -46 kJ/mol

CCC(C(=O)[OH:3])/[CH:2]=[CH:1]\C>>CC[C@@H]1C(=O)[O:3][C@H:1](C)[CH2:2]1
broken O3–H4; formed C1–O3, C2–H4
barrier 305 kJ/mol, energy change -48 kJ/mol

C/C=C\[CH:1](CC)[C:2](=O)[OH:3]>>C/C=C\[CH2:1]CC.O=[C:2]=[O:3]
broken C1–C2, O3–H4; formed C1–H4
barrier 319 kJ/mol, energy change -18 kJ/mol